Computed reactions, easiest found (gas phase, no zero-point energy; closed-shell steps only)

CC[C@@H]1C[C@@H]1C(F)F
1. C=C(CC)CC(F)F; barrier 303 ± 9 kJ/mol, ΔE = -32 ± 2 kJ/mol
2. C/C=C/C(C)C(F)F; barrier 329 ± 9 kJ/mol, ΔE = -36 ± 2 kJ/mol